Loss of methanol: 15 computed examples (gas phase, no zero-point energy; products apart; closed-shell steps only; from a machine-learned potential)

barrier, reaction energy in kcal/mol
COCP | C=P.CO | 49.9 ± 0.3 | 13.9 ± 0.3
COP1NC(=S)CS1 | CO.S=C1CSP=N1 | 53.2 ± 0.6 | 41.9 ± 0.6
COC1CNC(C)=C1C#N | CO.Cc1[nH]ccc1C#N | 54.4 ± 0.7 | -4.2 ± 0.7
COC(N)(F)C(F)=C=S | CO.N=C(F)C(F)=C=S | 57.0 ± 0.6 | 15.3 ± 0.6
C=C1CCC(OC)N1CC | C=C1CC=CN1CC.CO | 59.4 ± 0.7 | 20.1 ± 0.7
COC(=O)PC | CO.CP=C=O | 59.9 ± 0.4 | 27.9 ± 0.4
COC(=O)CP | CO.O=C1CP1 | 63.8 ± 0.4 | 50.2 ± 0.4
COCCPC(F)(F)F | C=CPC(F)(F)F.CO | 64.0 ± 0.6 | 19.0 ± 0.6
COCC(CO)SP | C=C(CO)SP.CO | 67.6 ± 0.6 | 17.4 ± 0.6
CO[C@@]1(C)CCC[C@@H]1O | CC1=C(O)CCC1.CO | 68.1 ± 0.4 | 11.7 ± 0.4
COC(=O)CP | CO.O=C=CP | 74.1 ± 0.4 | 37.9 ± 0.4
C=[N+](CO)[BH-](C)C | C=NB(C)C.CO | 77.8 ± 0.5 | -5.6 ± 0.5
CPCCO | C=PC.CO | 80.2 ± 0.3 | 26.2 ± 0.3
C=C1[BH2-][SH+]C(C)(CO)O1 | C=C1[BH2-][S+]=C(C)O1.CO | 80.3 ± 0.6 | 8.6 ± 0.6
OCCCP | C=CP.CO | 88.0 ± 0.3 | 26.5 ± 0.3